Computed reactions and their energies (electronic energies, gas phase; products apart; closed-shell steps only; ±0.6 kcal/mol)

reactant: CC1CNC(C=N)=N1
product: C=CCNC(=N)C=N
reaction energy: 16 kcal/mol

reactant: CC1CNC(C=N)=N1
product: CC1=[NH+][C-](C=N)NC1
reaction energy: 38 kcal/mol

reactant: CC1CNC(C=N)=N1
product: CC(C)=NC(=N)C=N
reaction energy: 11 kcal/mol

reactant: CC1CNC(C=N)=N1
product: CC1CN1C(=N)C=N
reaction energy: 30 kcal/mol

reactant: CC1CNC(C=N)=N1
product: CC1C[NH2+]C(=C=N)[N-]1
reaction energy: 73 kcal/mol

reactant: CC1CNC(C=N)=N1
product: C/C=N/C(C=N)=N\C
reaction energy: 20 kcal/mol

---

reactant: C=C[C@@H](C(=C)C)[C@@H]1C[C@H]1Br
product: C=C1C[C@H](C)[C@@H]1[C@@H]1C[C@H]1Br
reaction energy: 4 kcal/mol

reactant: C=C[C@@H](C(=C)C)[C@@H]1C[C@H]1Br
product: C=C(C)/C(=C/C)[C@@H]1C[C@H]1Br
reaction energy: -5 kcal/mol

reactant: C=C[C@@H](C(=C)C)[C@@H]1C[C@H]1Br
product: C[C@@H]1CC=C[C@@H]1[C@@H]1C[C@H]1Br
reaction energy: -17 kcal/mol

---

reactant: C[C@@]1(COCN)C[C@H]1O
product: C=N.C[C@@]1(CO)C[C@H]1O
reaction energy: 19 kcal/mol

reactant: C[C@@]1(COCN)C[C@H]1O
product: CC(C)(C=O)COCN
reaction energy: -18 kcal/mol

reactant: C[C@@]1(COCN)C[C@H]1O
product: C/C(O)=C(/C)COCN
reaction energy: -10 kcal/mol

reactant: C[C@@]1(COCN)C[C@H]1O
product: CC1(C)CC1O.NC=O
reaction energy: -11 kcal/mol

---

reactant: C/C=C(/C)N(C)C(=N)O
product: CC/C(C)=N/C.N=C=O
reaction energy: 1 kcal/mol